Computed reactions and their energies (gas phase, electronic energies; closed-shell steps only; machine-learned potential, ±0.3 kcal/mol)

CO/C=C/C1CC1
- C=CC/C=C/OC: reaction energy -5.5 kcal/mol
- C=C/C=C\COC: reaction energy -4.4 kcal/mol
- C/C=C/C=C/OC: reaction energy -12.3 kcal/mol